Calculated barriers for different R in [R]C=CC(=O)OC with cyanide (addition) (gas phase, no zero-point energy; relative to the pair in contact; lowest routes found; from a machine-learned potential, ±0.7 kcal/mol)

R = ethyl: CC/C=C/C(=O)OC.[C-]#N → CC[CH-]C(C#N)C(=O)OC

R,barrier / kcal/mol,reaction energy / kcal/mol
methyl,31.7,28.8
methylthio,23.6,15.4
bromo,21.2,10.8
ethyl,32.4,26.6
aminomethyl,28.2,24.8
dimethylphosphino,20.9,11.1
2-thienyl,13.4,1.9